Substituent effects on [R]CC(=O)C(C)=O, calculated (gas phase, electronic energies; closed-shell steps only; lowest routes found)

R = methylsulfinyl: CC(=O)C(=O)CS(C)=O → C=C(O)C(=O)CS(C)=O

R,barrier / kcal/mol,reaction energy / kcal/mol
methylsulfinyl,44.0 ± 0.6,+4.7 ± 0.6
bromo,71.3 ± 0.5,+4.6 ± 0.5
mercapto,71.3 ± 0.5,+5.1 ± 0.5
methylthio,73.7 ± 0.6,+6.8 ± 0.6
vinyl,71.0 ± 0.3,+4.5 ± 0.3
cyano,72.1 ± 0.6,+5.0 ± 0.6
amino,71.2 ± 0.5,+6.9 ± 0.5
carboxymethyl,72.8 ± 0.4,+4.3 ± 0.4
2-hydroxyethyl,72.3 ± 0.4,+5.2 ± 0.4
hydroxymethyl,73.5 ± 0.3,+3.8 ± 0.3
dimethylamino,71.7 ± 0.7,+4.0 ± 0.6
hydroxy,71.5 ± 0.3,+4.0 ± 0.3
acetamido,72.9 ± 0.7,+3.8 ± 0.7
4-(trifluoromethyl)phenyl,72.4 ± 1.1,+4.9 ± 1.1
silyl,72.8 ± 0.5,+4.5 ± 0.5
difluoromethyl,71.7 ± 0.7,+4.1 ± 0.6
dimethylphosphino,72.5 ± 0.6,+6.2 ± 0.6
2-thienyl,72.5 ± 0.8,+10.0 ± 0.8
trifluoromethoxy,72.2 ± 0.8,+8.7 ± 0.8
aminomethyl,71.1 ± 0.6,+9.1 ± 0.6
oxiranyl,71.4 ± 0.4,+3.9 ± 0.4